Loss of ammonia: 6 computed examples (gas phase, no zero-point energy; products apart; closed-shell steps only; ±0.6 kcal/mol)

barrier, reaction energy in kcal/mol
C[C@H](C[C@@H](C)O)C(N)=O>>C[C@@H]1C[C@@H](C)C(=O)O1.N  49  7
NC(N)(C=O)C1=COCN1O>>N.N=C(C=O)C1=COCN1O  56  10
C/C(CNCN)=C(\O)Cl>>C=NC/C(C)=C(/O)Cl.N  59  13
C=C(N)[C@@H](N)[C@H](C)N>>C=C(N)/C=C(/C)N.N  68  4
CO[C@@H](N)C[C@H](C)F>>CO/C=C\C(C)F.N  72  21
CCC(C)(N)C[SiH3]>>C/C=C(\C)C[SiH3].N  77  15